Lowest calculated barriers found (gas phase, electronic energies; products apart)

O=C(F)OC1NCC1=O
  O=C(O)F.O=C1C=NC1   barrier 19.9 ± 0.6 kcal/mol, reaction energy 12.1 ± 0.6 kcal/mol
  O=CC(=O)CNC(=O)F   barrier 38.8 ± 0.6 kcal/mol, reaction energy -21.5 ± 0.6 kcal/mol
  N=CC(=O)COC(=O)F   barrier 65.7 ± 0.7 kcal/mol, reaction energy -9.7 ± 0.6 kcal/mol
  O=C(F)O[C@H]1N2C[C@]12O   barrier 75.7 ± 0.7 kcal/mol, reaction energy 28.4 ± 0.6 kcal/mol
CC(C)NC(=N)Cl
  CC(C)N=C=N.Cl   barrier 33.3 ± 0.5 kcal/mol, reaction energy 19.3 ± 0.5 kcal/mol
  CC(C)/N=C(/N)Cl   barrier 49.6 ± 0.5 kcal/mol, reaction energy 0.8 ± 0.5 kcal/mol
  C=CC.N=C(N)Cl   barrier 62.2 ± 0.5 kcal/mol, reaction energy 22.2 ± 0.5 kcal/mol
C=C(N=O)C(C)=S
  CC(=S)C1=NOC1   barrier 33.1 ± 0.5 kcal/mol, reaction energy -8.1 ± 0.5 kcal/mol
  C=C([S-])C(=C)[NH+]=O   barrier 44.3 ± 2.1 kcal/mol, reaction energy 16.6 ± 2.1 kcal/mol
  C=C1SN(O)C1=C   barrier 48.8 ± 0.5 kcal/mol, reaction energy 8.7 ± 0.5 kcal/mol
  C[C@]12C[C@@]1(N=O)S2   barrier 52.7 ± 2.1 kcal/mol, reaction energy 21.9 ± 0.5 kcal/mol
  C=C(S)C(=C)N=O   barrier 57.5 ± 0.6 kcal/mol, reaction energy 3.8 ± 0.5 kcal/mol
C=C(CO)/C(=C\O)N=S
  C=C(CO)C1=NSC1O   barrier 15.6 ± 2.1 kcal/mol, reaction energy -7.1 ± 2.1 kcal/mol
  C/C(CO)=C(\C=O)N=S   barrier 24.0 ± 2.1 kcal/mol, reaction energy -2.3 ± 2.1 kcal/mol
  C=C1COC(O)/C1=N\S   barrier 43.6 ± 2.1 kcal/mol, reaction energy -21.2 ± 2.1 kcal/mol
CC(=O)CCOB(O)O
  C=C(C)OB(O)O.C=O   barrier 41.1 ± 0.6 kcal/mol, reaction energy 33.2 ± 0.6 kcal/mol
  C/C(O)=C\COB(O)O   barrier 72.0 ± 0.6 kcal/mol, reaction energy 14.9 ± 0.6 kcal/mol
  C/C(O)=C/COB(O)O   barrier 72.3 ± 0.6 kcal/mol, reaction energy 11.9 ± 0.6 kcal/mol
  C=C(O)CCOB(O)O   barrier 72.5 ± 0.6 kcal/mol, reaction energy 15.9 ± 0.6 kcal/mol
  CCOB(O)OC(C)=O   barrier 86.4 ± 0.6 kcal/mol, reaction energy -7.7 ± 0.6 kcal/mol
  C=C=O.CCOB(O)O   barrier 92.8 ± 0.6 kcal/mol, reaction energy 30.4 ± 0.6 kcal/mol
  C.O=C=CCOB(O)O   barrier 98.2 ± 0.6 kcal/mol, reaction energy 29.7 ± 0.6 kcal/mol
C=C=C=NC1=NC(F)CCO1
  C=C.C=C=C=NC(=O)/N=C\F   barrier 51.8 ± 0.8 kcal/mol, reaction energy 27.4 ± 0.8 kcal/mol
  C=C=C=NC1=NC=CCO1.F   barrier 58.6 ± 0.8 kcal/mol, reaction energy 17.2 ± 0.8 kcal/mol
  C=C=C=NC(=O)NC(F)C=C   barrier 74.2 ± 0.8 kcal/mol, reaction energy -5.5 ± 0.8 kcal/mol
  C=C=C/N=C1\N=C(F)CCO1   barrier 74.5 ± 0.8 kcal/mol, reaction energy -12.1 ± 0.8 kcal/mol
  C=C=C=N/C(O)=N/C(F)C=C   barrier 81.0 ± 0.8 kcal/mol, reaction energy 12.3 ± 0.8 kcal/mol